Easiest reactions found, calculated (electronic energies, gas phase; reactants and products apart; closed-shell steps only; machine-learned potential, ±3 kJ/mol)

BNCCF.NSCC1CN1
→ CNC(BNCCF)CSN: reaction energy -138 kJ/mol, activation energy 263 kJ/mol
→ BNCCF.NSC[C-]1C[NH2+]1: reaction energy 198 kJ/mol, activation energy 285 kJ/mol